Loss of methanethiol: 9 computed examples (electronic energies, gas phase; products apart; closed-shell steps only; ±0.6 kcal/mol)

reaction energy in kcal/mol
CNCNC(C)(S)SC | CNCNC(C)=S.CS | 1.2
CSN(C)/C(C=O)=C\O | CN=C(C=O)C=O.CS | 15.0
CCC(NC)SC | CC/C=N/C.CS | 16.1
CSC(O)(F)CCO | CS.O=C(F)CCO | 0.9
CCC(NC)SC | C/C=C/NC.CS | 21.1
CSN(O)C(C)CC=C=O | CC(CC=C=O)N=O.CS | 16.9
COC(C)(CO)SC | C=C(CO)OC.CS | 24.9
CSC(O)(F)CCO | CS.OC/C=C(/O)F | 26.8
CSCC(C)O | CCC=O.CS | 15.3